[1,3] hydrogen shift, calculated (gas phase, no zero-point energy; closed-shell steps only; ±0.6 kcal/mol)

barrier, reaction energy in kcal/mol
- B/C(C)=C(\O)PN → [BH2-]=C(C)/C([OH2+])=P\N: 63.3, 51.3
- C=C/C(P)=C(/C)C(O)=S → C=C/C(P)=C(/C)C(=O)S: 30.7, -2.1
- C=C(O)C1CN1O → CC(=O)C1CN1O: 59.0, -9.7
- N=C(N)C(=O)CN → N=C(N)/C(O)=C\N: 70.7, 6.1
- N#CC/C([O-])=C\Br → N#C[CH-]/C(O)=C\Br: 38.2, 8.0
- O=CCC(=O)C(O)CF → O=CC/C(O)=C(\O)CF: 70.2, 7.2
- C=C(CC=O)OCS → C=C(/C=C/O)OCS: 71.4, 4.3
- CC/N=C(\N)S → CCNC(N)=S: 23.0, -15.1
- S=C1CC2CN=C1O2 → SC1=CC2CN=C1O2: 72.7, 18.0
- C=CC(C)(S)/N=C/Cl → C=CC(C)([S-])/[NH+]=C/Cl: 34.2, 26.0